[R]C=C=C with hydroxide (addition): calculated barriers against R (gas phase, electronic energies; relative to the pair in contact; lowest routes found; ±0.5 kcal/mol)

R = difluoromethyl: C=C=CC(F)F.[OH-] → [CH2-]/C(O)=C/C(F)F

| R | barrier (kcal/mol) | reaction energy (kcal/mol) |
|---|---|---|
| difluoromethyl | 5 | -33 |
| 4-pyridyl | 5 | -39 |
| 4-chlorophenyl | 6 | -34 |
| allyl | 10 | -17 |
| tert-butyl | 15 | -11 |